Isomers by computed energy, kcal/mol (electronic energies, gas phase; best shapes found; from a machine-learned potential)

isomer,energy
C=NC1(C)SCN=C1S,0.0
C=NC(=S)CN1SC1C,32.9 ± 0.6
C=NC(=S)C1(C)SN1C,33.1 ± 0.6
C=NC1(S)C[N+]([S-])=C1C,33.5 ± 0.6
C=N[C@@]1(S)CN2S[C@]21C,42.7 ± 0.6

isomer,energy
CCC[C@H]1C[C@H](C)COP1Cl,0.0
CCCP1OC[C@@H](C)C[C@H]1Cl,22.0 ± 0.8
C=C(C)CC(Cl)P(O)CCC,29.6 ± 0.8
CCCP[C@H](Cl)C[C@H](C)C=O,43.2 ± 0.8

isomer,energy
CC1=CC(=O)C(=O)O1,0.0
C=C1C=C(O)C(=O)O1,0.4 ± 0.3
CC(=O)/C=C1/OC1=O,41.1 ± 0.3
CC1=C=C(O)C(=O)O1,57.5 ± 0.3

isomer,energy
CCSC(O)SCC(=O)Cl,0.0
CCS[C@@H]1O[C@@](O)(Cl)CS1,0.7 ± 0.7
CCSC(O)S/C=C(\O)Cl,15.2 ± 0.7

isomer,energy
CC1CCOC=P1,0.0
CC1CCP1C=O,3.3 ± 0.5
C/C=C/C/P=C\O,11.3 ± 0.5
C=CCC/P=C\O,13.9 ± 0.5
C=CC(C)/P=C\O,13.9 ± 0.5

isomer,energy
CC1=CCC=C[SiH]1C,0.0
CC1=CCC[C@@H]2C[Si@H]12,24.4 ± 0.6
CC1=[SiH]CCCC=C1,31.1 ± 0.6
CC1=[SiH]C(C)CC=C1,32.3 ± 0.6
CC1=[SiH]CC=CCC1,35.0 ± 0.6
C=CC/[SiH]=C(\C)C=C,49.0 ± 0.6